Partners for C=C=CCC: lowest calculated barriers found (gas phase, no zero-point energy; relative to separate molecules; closed-shell steps only)

| partner | products | barrier (kcal/mol) | reaction energy (kcal/mol) |
|---|---|---|---|
| ozone | C=C1OOOC1CC | 4.5 ± 0.3 | -70.7 ± 0.5 |
| vinyl alcohol | C=C(CC=O)CCC | 27.1 ± 0.3 | -43.5 ± 0.3 |
| hydrogen bromide | CC/C=C(/C)Br | 29.0 ± 0.5 | -34.0 ± 0.5 |
| pyridine | C=C1[C@H]2C=C[C@H](N=C2)[C@@H]1CC | 30.8 ± 0.8 | -16.8 ± 0.8 |
| formic acid | C=CC(CC)OC=O | 34.9 ± 0.3 | -26.6 ± 0.3 |
| hydrogen fluoride | CC/C=C(/C)F | 43.5 ± 0.4 | -28.5 ± 0.4 |
| methyl hydroperoxide | CC/C=C\COOC | 46.9 ± 0.3 | -27.3 ± 0.3 |
| methanethiol | C=C(CCC)SC | 47.7 ± 0.5 | -37.2 ± 0.5 |
| ethanol | CC/C=C(/C)OCC | 48.2 ± 0.4 | -31.2 ± 0.3 |
| ammonia | CC/C=[C-]/C[NH3+] | 50.2 ± 0.4 | +46.1 ± 0.4 |